Computed reactions, easiest found (electronic energies, gas phase; relative to separate molecules; products apart, ions in contact; closed-shell steps only)

C=C1[C@H](O)P(C)[C@H]1CC
1. C=PC(CC)/C(C)=C/O; barrier 40.0 ± 0.7 kcal/mol, energy change 6.0 ± 0.6 kcal/mol
2. C=C.CC1=CP(C)C1O; barrier 62.4 ± 0.6 kcal/mol, energy change 25.3 ± 0.6 kcal/mol
3. CC[C@@H]1P(C)[C@H]2O[C@@]12C; barrier 69.9 ± 0.6 kcal/mol, energy change 8.0 ± 0.6 kcal/mol
4. C=C(C=O)C(CC)PC; barrier 70.5 ± 0.7 kcal/mol, energy change -5.2 ± 0.6 kcal/mol


CC(F)(CCl)NCN
1. C/C(CCl)=N\CN.F; barrier 39.1 ± 0.6 kcal/mol, energy change 13.8 ± 0.6 kcal/mol
2. C/C(CCl)=N/CN.F; barrier 42.2 ± 0.6 kcal/mol, energy change 15.5 ± 0.6 kcal/mol
3. C=NC(C)(F)CCl.N; barrier 49.2 ± 0.6 kcal/mol, energy change 13.8 ± 0.6 kcal/mol
4. C=N.CC(N)(F)CCl; barrier 65.0 ± 0.6 kcal/mol, energy change 16.1 ± 0.6 kcal/mol
5. CC(F)([CH-]Cl)[NH2+]CN; barrier 70.0 ± 0.6 kcal/mol, energy change 63.5 ± 0.6 kcal/mol
6. C=C(F)CCl.NCN; barrier 82.5 ± 0.6 kcal/mol, energy change 28.4 ± 0.6 kcal/mol


CC(=O)C/C=C/C#N.[CH2-][S+](C)C
1. C/C([O-])=C/C=C/C#N.C[S+](C)C; barrier 4.6 ± 0.9 kcal/mol, energy change -21.2 ± 0.9 kcal/mol


C1N=C2CC1CO2
1. C=CCC(=O)N=C; barrier 23.3 ± 2.1 kcal/mol, energy change -59.9 ± 0.5 kcal/mol
2. C1=C2NCC1CO2; barrier 60.0 ± 2.1 kcal/mol, energy change 24.7 ± 2.1 kcal/mol


C/C=C(/C=S)N(C)N
1. C/C=C1/C(S)NN1C; barrier 37.3 ± 0.6 kcal/mol, energy change 6.5 ± 0.6 kcal/mol
2. C/N=C1/[C@@H](C)S[C@H]1N; barrier 45.1 ± 0.6 kcal/mol, energy change -29.9 ± 0.6 kcal/mol
3. C/C=C(/C[S-])[N+](C)=N; barrier 50.8 ± 2.1 kcal/mol, energy change 35.2 ± 2.1 kcal/mol
4. C=C/C(C=S)=N/C.N; barrier 57.3 ± 2.1 kcal/mol, energy change -4.8 ± 0.6 kcal/mol


FCOC1=CN1.N#CN1CC1Cl
1. N=C([C@H]1N=C1OCF)N1C[C@@H]1Cl; barrier 2.0 ± 0.8 kcal/mol, energy change -60.7 ± 0.8 kcal/mol
2. FCOC1=NC1.N#CN1CC1Cl; barrier 28.3 ± 0.8 kcal/mol, energy change -37.7 ± 0.8 kcal/mol


C=CC(C)CCCC
1. C/C=C/C.C=CCC; barrier 59.4 ± 0.3 kcal/mol, energy change 22.0 ± 0.3 kcal/mol
2. CCC[C@@H]1[C@@H](C)[C@H]1C; barrier 80.3 ± 2.0 kcal/mol, energy change 4.6 ± 0.3 kcal/mol
3. C=C.C=CC(C)CC; barrier 95.1 ± 2.0 kcal/mol, energy change 25.5 ± 0.3 kcal/mol
4. CC1CCCCCC1; barrier 100.7 ± 0.3 kcal/mol, energy change -14.7 ± 0.3 kcal/mol


B1C=COC1.NCCNP
1. PNCCNC1CBCO1; barrier 37.3 ± 0.7 kcal/mol, energy change -7.7 ± 0.7 kcal/mol
2. NCCNPC1BCOC1; barrier 49.5 ± 0.7 kcal/mol, energy change -10.9 ± 0.7 kcal/mol
3. NCC[C@H]1BCO[C@H]1NP; barrier 77.1 ± 0.7 kcal/mol, energy change -10.6 ± 0.7 kcal/mol


C=CSC(=N)C(C)O
1. CC(O)C#N.CC=S; barrier 35.8 ± 0.6 kcal/mol, energy change 11.2 ± 0.6 kcal/mol
2. CC1OCCSC1=N; barrier 71.7 ± 0.6 kcal/mol, energy change -8.4 ± 0.6 kcal/mol
3. C=CSC(=N)C=C.O; barrier 74.7 ± 0.6 kcal/mol, energy change 15.6 ± 0.6 kcal/mol


ClC#CC1NS1.O/C=C\C(O)=S
1. O=C[C@H](C(O)=S)/C(=C/Cl)[C@@H]1NS1; barrier 36.0 ± 0.8 kcal/mol, energy change -39.7 ± 0.8 kcal/mol
2. O=C[C@H](C(O)=S)/C(=C/Cl)[C@H]1NS1; barrier 37.1 ± 0.9 kcal/mol, energy change -39.2 ± 0.8 kcal/mol


CC(C=C=N)CCl
1. C[C@H]1C[C@@H]1C#N.Cl; barrier 53.7 ± 0.5 kcal/mol, energy change -3.1 ± 0.5 kcal/mol
2. C=C(C)C=C=N.Cl; barrier 60.2 ± 0.5 kcal/mol, energy change 13.2 ± 0.5 kcal/mol
3. CC(CCl)CC#N; barrier 65.6 ± 0.5 kcal/mol, energy change -27.6 ± 0.5 kcal/mol
4. C#CN.C/C=C\Cl; barrier 66.1 ± 0.5 kcal/mol, energy change 37.8 ± 0.5 kcal/mol
5. C#CN.C=CCCl; barrier 66.7 ± 0.5 kcal/mol, energy change 40.1 ± 0.5 kcal/mol
6. C.N#C/C=C/CCl; barrier 82.6 ± 0.5 kcal/mol, energy change -4.1 ± 0.5 kcal/mol
7. C.N#C/C=C\CCl; barrier 83.1 ± 0.5 kcal/mol, energy change -4.2 ± 0.5 kcal/mol
8. CC(C#CN)CCl; barrier 85.3 ± 0.5 kcal/mol, energy change 11.3 ± 0.5 kcal/mol


N[C@H]1CC[C@@H](CBr)N1S
1. Br.C=C1CCC(N)N1S; barrier 56.7 ± 0.7 kcal/mol, energy change 14.3 ± 0.6 kcal/mol
2. N=CCCC(CBr)NS; barrier 60.4 ± 0.7 kcal/mol, energy change 13.3 ± 0.6 kcal/mol
3. CCC(N)/[N+]([S-])=C/CBr; barrier 64.5 ± 0.6 kcal/mol, energy change 11.3 ± 0.6 kcal/mol
4. NC(C/C=C\CBr)NS; barrier 82.8 ± 0.6 kcal/mol, energy change 15.8 ± 0.6 kcal/mol